Computed reactions, easiest found (gas phase, no zero-point energy; relative to separate molecules; products apart, ions in contact; closed-shell steps only)

Start: C=C1OCO[C@H](C)[C@@H]1C

| product | barrier (kcal/mol) | reaction energy (kcal/mol) |
|---|---|---|
| C=COCO/C(C)=C/C | 66.3 ± 0.4 | +22.9 ± 0.4 |
| C#C[C@@H](C)[C@@H](C)OCO | 86.2 ± 0.4 | +27.3 ± 0.4 |
| C=C=C(C)C(C)OCO | 88.5 ± 0.4 | +25.1 ± 0.4 |
| C=C(OC=O)C(C)CC | 91.3 ± 2.1 | -8.4 ± 0.4 |
| C=C[C@@H](C)[C@@H](C)OC=O | 92.8 ± 0.4 | -10.9 ± 0.4 |
| C=C(OC)C(C)C(C)=O | 104.3 ± 2.0 | +0.1 ± 0.4 |
| C=COCOC(=C)CC | 108.0 ± 0.5 | +22.1 ± 0.4 |

* * *

Start: O=C(CCCl)SCc1ccco1

| product | barrier (kcal/mol) | reaction energy (kcal/mol) |
|---|---|---|
| C=CC(=O)SCc1ccco1.Cl | 60.6 ± 0.8 | +17.9 ± 0.8 |
| O=C=CCCl.SCc1ccco1 | 69.3 ± 0.8 | +37.1 ± 0.8 |
| O/C(=C\CCl)SCc1ccco1 | 70.2 ± 0.8 | +17.6 ± 0.8 |
| O=C(CCCl)SC=C=C/C=C\O | 84.9 ± 0.8 | +36.3 ± 0.9 |
| O=C(CCCl)S/C=C1\C=CCO1 | 88.2 ± 0.8 | +14.4 ± 0.8 |
| O=C(CCCl)S/C=C1/C=CCO1 | 89.5 ± 0.8 | +13.0 ± 0.8 |

* * *

Start: C=C(OC)PBr.NC=C=NCF

| product | barrier (kcal/mol) | reaction energy (kcal/mol) |
|---|---|---|
| C=C(OC)[P-]Br.[NH2+]=C/C=N\CF | 26.2 ± 0.9 | +8.3 ± 2.3 |
| COC(C)(PBr)/C(C=N)=N\CF | 33.0 ± 0.8 | -34.6 ± 0.8 |
| COC(C)(PBr)C(=C/N)/N=C\F | 35.2 ± 0.8 | -40.5 ± 0.8 |
| C=C(OC)P(Br)C(N)/C=N/CF | 45.7 ± 0.9 | -43.5 ± 0.8 |

* * *

Start: COP(=O)(OC)OCCCl

| product | barrier (kcal/mol) | reaction energy (kcal/mol) |
|---|---|---|
| C=CCl.COP(=O)(O)OC | 47.1 ± 0.7 | +14.6 ± 0.7 |
| COP1(O)(OC)OCC1Cl | 62.0 ± 0.7 | +37.4 ± 0.7 |
| COP1(O)(OC)OC1CCl | 63.4 ± 0.7 | +46.5 ± 0.7 |
| C=COP(=O)(OC)OC.Cl | 65.2 ± 0.7 | +17.5 ± 0.7 |
| COP1(O)(OCCCl)CO1 | 68.0 ± 0.7 | +46.9 ± 0.7 |
| CO[P+]1(OC)OCCO1.[Cl-] | 71.3 ± 0.7 | +36.4 ± 0.7 |

* * *

Start: N#CCC(=O)SCCc1ccccc1

| product | barrier (kcal/mol) | reaction energy (kcal/mol) |
|---|---|---|
| C=Cc1ccccc1.N#CCC(O)=S | 54.9 ± 1.0 | +27.1 ± 1.0 |
| N#C/C=C(\O)SCCc1ccccc1 | 63.2 ± 1.0 | +11.1 ± 1.0 |
| C=Cc1ccccc1.N#CCC(=O)S | 69.9 ± 1.0 | +24.8 ± 1.0 |

* * *

Start: CC(C=N)/C=C/C=C\O

| product | barrier (kcal/mol) | reaction energy (kcal/mol) |
|---|---|---|
| CC(C=N)C/C=C\C=O | 27.6 ± 0.6 | -5.8 ± 0.6 |